Isomers by computed energy, kcal/mol (gas phase, electronic energies; best shapes found; ±0.6 kcal/mol)

CCC(=N)/N=C(/C)N  0.0
CCC(=N)NC(C)=N  4.0
C/C=C(/N)NC(C)=N  12.2
C=C(N)NC(=N)CC  12.3
C=C(N)/N=C(/N)CC  12.3
C=C([NH3+])[N-]C(=N)CC  51.1